Isomers by computed energy, kcal/mol (gas phase, electronic energies; best shapes found; from a machine-learned potential, ±0.6 kcal/mol)

CC1(C)C[BH2-][PH](=[OH+])C1  0.0
C[BH2-][PH](=[OH+])C=C(C)C  13.7
BP(O)CC(C)(C)C  17.9